Computed reactions and their energies (gas phase, electronic energies; reactants and products apart; closed-shell steps only; from a machine-learned potential)

From C=CC1=CCCC1CC
* CC[C@@H]1CC[C@@H]2CC=C12, reaction energy 94 ± 2 kJ/mol  (ring closure (ring of 4))
* C=CC1=CCC=C1.CC, reaction energy 80 ± 2 kJ/mol  (loss of ethane)
* C/C=C1\C=CCC1CC, reaction energy -5 ± 2 kJ/mol  ([1,5] hydrogen shift)
* C/C=C1/[C@@H](CC)[C@@H]2C[C@H]12, reaction energy 130 ± 2 kJ/mol

From O=[N+]([O-])/C=[O+]\[O-]
* O=[N+]([O-])C1OO1, reaction energy -148 ± 2 kJ/mol  (ring closure (ring of 3))
* O=COON=O, reaction energy -290 ± 3 kJ/mol
* [O-][N+]1=COOO1, reaction energy 99 ± 2 kJ/mol  (ring closure (ring of 5))
* [O-][O+]=C=[N+]([O-])O, reaction energy 150 ± 9 kJ/mol  ([1,3] hydrogen shift)

From BrC1=CCCC1C1CCC1
* C1CC([C@@H]2CC[C-]3[Br+][C@H]32)C1, reaction energy 275 ± 3 kJ/mol
* C=C[C@@H](C)[C@@H]1CCC=C1Br, reaction energy -17 ± 3 kJ/mol

From C[C@@H]1CCN(O)[Si@H]1C
* C[C@@H]1CCN[Si@@]1(C)O, reaction energy -348 ± 2 kJ/mol
* C[C@@H]1CC=N[Si@H]1C.O, reaction energy -116 ± 2 kJ/mol  (loss of water)

From N#Cc1ccc(/C=[O+]\[O-])cc1
* N#Cc1ccc(C2OO2)cc1, reaction energy -89 ± 3 kJ/mol  (ring closure (ring of 3))

From C=CC1=CCCC1CC(C)=O
* C[C@@]12CC=C3[C@@H](CC[C@@H]3O1)C2, reaction energy 159 ± 2 kJ/mol

From SC1=CCCC1
* S=C1CCCC1, reaction energy -11 ± 2 kJ/mol
* C1C[C@@H]2S[C@@H]2C1, reaction energy -14 ± 2 kJ/mol
* SC1=CCC=C1.[H][H], reaction energy 135 ± 2 kJ/mol  (loss of hydrogen)
* CCCC=C=S, reaction energy 76 ± 2 kJ/mol
* S=C1C=CCC1.[H][H], reaction energy 109 ± 2 kJ/mol  (loss of hydrogen)
* S[C@H]1[C@H]2CC[C@@H]12, reaction energy 133 ± 2 kJ/mol
* C=C(S)/C=C\C, reaction energy 68 ± 2 kJ/mol

From OCC1C=CCC1
* C1=CCCC1.C=O, reaction energy 87 ± 1 kJ/mol  (loss of formaldehyde)
* C=C1C=CCC1.O, reaction energy 31 ± 1 kJ/mol  (loss of water)
* C1C[C@@H]2C[C@H]1CO2, reaction energy -18 ± 1 kJ/mol

From CNC(S)=C=C=S
* CNC(=S)C#CS, reaction energy 1 ± 2 kJ/mol  ([1,5] hydrogen shift)
* CNC(=S)C=C=S, reaction energy -67 ± 2 kJ/mol  ([1,3] hydrogen shift)
* C[NH2+]C(=S)C#C[S-], reaction energy 65 ± 2 kJ/mol  ([1,3] hydrogen shift)
* C/N=C(\S)C=C=S, reaction energy -17 ± 2 kJ/mol  ([1,3] hydrogen shift)
* CN=C=C=C=S.S, reaction energy 80 ± 2 kJ/mol  (loss of hydrogen sulfide)
* CC(=C=S)C(=N)S, reaction energy -48 ± 2 kJ/mol  ([1,3] shift of a group)
* CSC#CC(=N)S, reaction energy 28 ± 2 kJ/mol  ([1,5] shift of a group)

From COC1CCC=C1c1cccs1
* C1=C(c2cccs2)CCC1.C=O, reaction energy 46 ± 4 kJ/mol  (loss of formaldehyde)
* C1=CC(c2cccs2)=CC1.CO, reaction energy 57 ± 4 kJ/mol  (loss of methanol)
* CO[C@@]12CC[C@@H]1[C@@H]2c1cccs1, reaction energy 136 ± 4 kJ/mol

From C#COB(C)O.CC#CC(O)=S
* CB(O)OC1=CC(C)=C=C(O)S1, reaction energy -171 ± 4 kJ/mol  ([4+2] cycloaddition)

From C#CCC1C=CCC1
* C=C=CC1C=CCC1, reaction energy -2 ± 1 kJ/mol  ([3,3] sigmatropic shift)
* C1=C[C@@H]2CC[C@H](C=1)C2, reaction energy 69 ± 2 kJ/mol
* C=C1CC12C=CCC2, reaction energy 18 ± 1 kJ/mol
* C#CC/C(C)=C/C=C, reaction energy 51 ± 1 kJ/mol
* C1=C[C@H]2C=CC[C@H]2C1, reaction energy -126 ± 1 kJ/mol